Computed reactions and their energies (gas phase, electronic energies; reactants and products apart; closed-shell steps only)

Reactions of CC1CC(Cl)(Cl)CO1

| product | reaction energy (kcal/mol) |
|---|---|
| CC1C=C(Cl)CO1.Cl | +17 ± 1 |
| CC1CC(Cl)=CO1.Cl | +15 ± 1 |
| C=CCC(Cl)(Cl)CO | +11 ± 1 |
| C[C@@H]1C[C@@H](Cl)[C@@H](Cl)O1 | -5 ± 1 |
| C/C=C/C(Cl)(Cl)CO | +9 ± 1 |
| CCCC(Cl)(Cl)C=O | +1 ± 1 |

Reactions of C=C1N2CC12N.O=NC(=O)CO

| product | reaction energy (kcal/mol) |
|---|---|
| CC1=NCC1(N)O/C(C=O)=N/O | -68 ± 2 |
| C=C1N2C[C@@]12N[C@](O)(CO)N=O | -12 ± 2 |

Reactions of C/C=C/C(C)C(C)C

| product | reaction energy (kcal/mol) |
|---|---|
| C/C=C/CC.C=CC | +25 ± 1 |
| C/C=C\CC.C=CC | +26 ± 1 |
| CC[C@@H]1C[C@H](C)[C@H]1C | +2 ± 1 |

Reactions of CCC1CCCO1

| product | reaction energy (kcal/mol) |
|---|---|
| C/C=C/CCCO | +10 ± 1 |
| CC/C=C/CCO | +11 ± 1 |
| C=CCC(O)CC | +8 ± 1 |
| CCCCCC=O | 0 ± 1 |
| OCCCC1CC1 | +19 ± 1 |

Reactions of CC[C@@]1(N)CS[C@]1(C)Br

| product | reaction energy (kcal/mol) |
|---|---|
| CCC1(N)C[S+](Br)[C-]1C | +23 ± 1 |
| Br.C=C1SCC1(N)CC | +21 ± 1 |
| C=C(Br)C(N)(CC)CS | +9 ± 1 |
| C=C(N)CC.CC(=S)Br | +22 ± 1 |
| C/C=C1\CSC1(C)Br.N | +18 ± 1 |

Reactions of CC1([SiH3])C(S)=C1[C]ON

| product | reaction energy (kcal/mol) |
|---|---|
| C/C([SiH3])=C(\[C]S)[C]ON | +13 ± 1 |
| C[C@@]1(C#CON)[SiH2][C@H]1S | -31 ± 1 |

Reactions of CC(N)CC(Br)=C=O

| product | reaction energy (kcal/mol) |
|---|---|
| C[C@@]1(N)C[C@]1(Br)C=O | -2 ± 1 |
| N[C@@H]1CC(=O)[C@@H](Br)C1 | -26 ± 1 |

Reactions of C[O+]1[BH2-][C@@]2(C)OCO[C@@]12C

| product | reaction energy (kcal/mol) |
|---|---|
| BOC.CC1=C(C)OCO1 | -8 ± 1 |
| C=C1[BH2-][O+](C)C1(C)OCO | +12 ± 1 |
| COCOC1(C)[BH2-][O+]=C1C | +7 ± 1 |